[1,4] hydrogen shift, calculated barrier and reaction energy (electronic energies, gas phase; closed-shell steps only; from a machine-learned potential)

barrier, reaction energy in kcal/mol
N=C1CCNC=C1O | NC1=C([O-])C=[NH+]CC1 | 20.2 ± 0.6 | 16.7 ± 0.6
NSC1=C=CCCC(N)C1 | N=[S+][C-]1C=CCCC(N)C1 | 23.0 ± 0.7 | -11.4 ± 0.7
CNOC(C)C(=C=CP)NO | CNOC(C)C(/C=C/P)=[NH+]/[O-] | 23.6 ± 0.8 | -19.6 ± 0.8
NC1=NCP(O)N(C=O)O1 | [NH2+]=C1NCP([O-])N(C=O)O1 | 24.1 ± 0.7 | 14.2 ± 0.7
CC=C=C(SN)C1CN1 | C/C=C\[C-]([S+]=N)C1CN1 | 35.2 ± 0.6 | 2.7 ± 0.6
COC(S)N1N/C1=C\O | COC(S)N1[NH2+]/C1=C\[O-] | 39.5 ± 0.7 | 22.4 ± 0.6
C=CCC(=O)C(N)=O | C=C/C=C(\[O-])C(=[NH2+])O | 44.5 ± 0.6 | 29.9 ± 0.6
CCC(=S)C(NS)=C(C)C | CCC(=[SH+])C([N-]S)=C(C)C | 48.7 ± 2.1 | 40.2 ± 2.1
CC(C)C(=S)C1=CNC1 | CC(C)/C(S)=C1\C=[NH+][CH-]1 | 53.4 ± 0.7 | 41.5 ± 0.7
NC1=NNC(O)(F)C1=O | NC1=[NH+]NC([O-])(F)C1=O | 56.8 ± 0.6 | 34.3 ± 0.6